Loss of hydrogen fluoride, calculated (gas phase, electronic energies; products apart; closed-shell steps only; ±2 kJ/mol)

barrier, reaction energy in kJ/mol
- CC(N)(F)C=S → C=C(N)C=S.F: 170, 41
- CO[C@](O)(F)[C@@H](O)NO → CO/C(O)=C(/O)NO.F: 215, 116
- CC1=CC[C@H](F)C[C@@H](F)O1 → CC1=CCC(F)C=CO1.F: 239, 73
- FCCO[SiH2]S → C1CS[SiH2]O1.F: 255, -6